Calculated reactions (gas phase, electronic energies; reactants and products apart)

O=c1oncc(=[CH2:2])c1=C=C=[CH2:1]>>O=c1oncc2c1C#C[CH2:1][CH2:2]2
formed C1–C2
activation energy 41.2 ± 0.8 kcal/mol, ΔE = 8.8 ± 0.8 kcal/mol

CPC(=O)[CH:1]([OH:2])[Cl:3]>>CPC(=O)[CH:1]=[O:2].[ClH:3]
broken C1–Cl3, O2–H4; formed Cl3–H4
activation energy 44.2 ± 0.5 kcal/mol, ΔE = 14.7 ± 0.5 kcal/mol

C[PH:1]C(C(O)Cl)=[O:2]>>C/[P:1]=C(\C(O)Cl)[OH:2]
broken P1–H3; formed O2–H3
activation energy 51.8 ± 0.5 kcal/mol, ΔE = 9.8 ± 0.5 kcal/mol

C[PH:1][C:2](=O)[CH:3](Cl)[OH:4]>>C[PH2:1].Cl[CH:3]=[O:4].[O+]#[C-:2]
broken P1–C2, C2–C3, O4–H5; formed P1–H5
activation energy 57.6 ± 0.5 kcal/mol, ΔE = 17.6 ± 0.5 kcal/mol

CPC(=O)[CH:1](Cl)[OH:2]>>CPC(=O)[C:1](Cl)=[O:2].[H:3][H:4]
broken C1–H3, O2–H4; formed H3–H4
activation energy 93.6 ± 0.5 kcal/mol, ΔE = 24.4 ± 0.5 kcal/mol

CP[C:1](=O)[CH:2](Cl)[OH:3]>>CP[CH:1]=O.Cl[CH:2]=[O:3]
broken C1–C2, O3–H4; formed C1–H4
activation energy 97.2 ± 0.5 kcal/mol, ΔE = 17.2 ± 0.5 kcal/mol

C[PH:1][C:2](=O)[CH:3](O)Cl>>C[P:1]=[C:2]=O.O[CH2:3]Cl
broken P1–H4, C2–C3; formed C3–H4
activation energy 100.1 ± 0.5 kcal/mol, ΔE = 17.8 ± 0.5 kcal/mol

C[C@@H]1C[CH:4]=C(F)[C@:3]1(C)[O:2][CH3:1]>>CC1C[CH2:4]C(F)=[C:3]1C.[CH2:1]=[O:2]
broken C1–H5, O2–C3; formed C4–H5
activation energy 47.1 ± 0.7 kcal/mol, ΔE = 8.5 ± 0.7 kcal/mol

C[C@H]1[C@@:2](C)([O:1]C)C(F)=C[CH2:3]1>>CC1[C:2](C)=C(F)C=[CH:3]1.C[OH:1]
broken O1–C2, C3–H4; formed O1–H4
activation energy 59.8 ± 0.7 kcal/mol, ΔE = 12.9 ± 0.7 kcal/mol

CC(Br)O[S:1](C)(=O)=[O:2].O=CO[OH:3]>>CC(Br)O[S:1](C)(=O)([OH:2])[O:3]OC=O
broken O3–H4; formed S1–O3, O2–H4
activation energy 38.5 ± 0.9 kcal/mol, ΔE = 31.9 ± 0.9 kcal/mol

CC(Br)O[S:1](C)(=O)=[O:2].O=[CH:3][O:4]O>>CC(Br)O[S:1](C)(=O)([O:2][CH:3]=O)[O:4]O
broken C3–O4; formed S1–O4, O2–C3
activation energy 56.7 ± 0.8 kcal/mol, ΔE = 50.4 ± 0.8 kcal/mol

CC(Br)OS(=O)(=O)[CH3:1].OO[CH:3]=[O:2]>>C[C@@H](Br)OS(=O)(=O)[CH2:1][C@H:3](OO)[OH:2]
broken C1–H4; formed C1–C3, H4–O2
activation energy 69.5 ± 0.9 kcal/mol, ΔE = -1.1 ± 0.8 kcal/mol

CC(=N)[C:1](=C=C(C)N=[O:2])[CH:3]=N>>CC(=N)[C:1]#C/C(C)=N\[O:2][CH:3]=N
broken C1–C3; formed O2–C3
activation energy 42.4 ± 0.8 kcal/mol, ΔE = -12.2 ± 0.8 kcal/mol

CC(=N)C(C=N)=[C:1]=C(N=O)[CH3:2]>>CC(=N)/C(C=N)=[CH:1]/C(N=O)=[CH2:2]
broken C2–H3; formed C1–H3
activation energy 72.9 ± 2.1 kcal/mol, ΔE = -8.9 ± 0.8 kcal/mol

CC(=N)[C:1](=C=C(C)N=O)[CH:2]=[NH:3]>>CC(=N)[CH:1]=C=C(C)N=O.[CH:2]#[N:3]
broken C1–C2, N3–H4; formed C1–H4
activation energy 98.1 ± 0.8 kcal/mol, ΔE = 10.3 ± 0.8 kcal/mol

CCO[S:1](C)(=O)=[O:2].C[BH:3]C>>CCO[SH:1](C)(=O)[O:2][B:3](C)C
broken B3–H4; formed S1–H4, O2–B3
activation energy 24.2 ± 0.7 kcal/mol, ΔE = 8.1 ± 0.8 kcal/mol

CS(=O)([O:2][CH2:1]C)=[O:3].C[BH:4]C>>CS(=O)(=[O:2])[O:3][B:4](C)C.C[CH3:1]
broken C1–O2, B4–H5; formed C1–H5, O3–B4
activation energy 44.0 ± 0.7 kcal/mol, ΔE = -49.2 ± 0.7 kcal/mol

CCO[S:1](C)(=O)=[O:2].C[BH:3][CH3:4]>>CCO[S:1](C)(=O)([O:2][BH:3]C)[CH3:4]
broken B3–C4; formed S1–C4, O2–B3
activation energy 53.5 ± 0.7 kcal/mol, ΔE = 15.0 ± 0.7 kcal/mol

CCOS(C)(=[O:1])=[O:2].C[BH:3]C>>CCOS(C)([OH:1])[O:2][B:3](C)C
broken B3–H4; formed O1–H4, O2–B3
activation energy 69.5 ± 0.7 kcal/mol, ΔE = -6.5 ± 0.7 kcal/mol

C[BH:5]C.C[CH2:1][O:2][S:3](C)(=O)=[O:4]>>C/[CH:1]=[O+:2]/[BH-:5](C)C.C[S:3](=O)[OH:4]
broken C1–H6, O2–S3; formed O2–B5, O4–H6
activation energy 77.5 ± 0.7 kcal/mol, ΔE = 12.8 ± 0.7 kcal/mol